Calculated relative energies of isomers, kcal/mol (gas phase, no zero-point energy; best shapes found)

isomer,energy
C=C1CC(=N)/C1=[P+](\[O-])Br,0
C=C=C1C(=C)NOP1Br,26 ± 1
C=C1CC2=C1P(Br)ON2,29 ± 1
CC1=CC2=C1P(Br)ON2,53 ± 1
C=C1CC2[N-]O[P+](Br)=C12,69 ± 2

isomer,energy
C=NC(O)=S,0
O=C1CNS1,7 ± 1
CN1SC1=O,18 ± 1
OC1(S)C=N1,34 ± 1
OC12CN1S2,45 ± 1
OC1=[N+]([S-])C1,56 ± 1

isomer,energy
CC(=O)N/C=C\C(N)=O,0
CC(=O)N/C=C\C(=N)O,15 ± 1
CC(=O)/N=C/CC(N)=O,16 ± 1
CC(=O)/N=C/CC(=N)O,28 ± 1
CC(=O)O/C(N)=C\C=N,33 ± 1
CC(=O)NC=C=C(N)O,47 ± 1

isomer,energy
N/P=[n+]1/cc(O)o/c1=C\[O-],0
NPN1C=C(O)OC1=C=O,15 ± 1
NPN(C=C=O)C(O)=C=O,17 ± 1

isomer,energy
CC1=C(N)C(C)CN1,0
C[C@H]1CN[C@@]2(C)N[C@@H]12,12 ± 1
CC(=N)[C@]1(N)C[C@@H]1C,14 ± 1
CCCNC(C)=C=N,27 ± 1
C=[NH+][C-](C)/C(N)=C/C,35 ± 1

isomer,energy
CC#C/C=C\C(F)(F)F,0
C=C=C=CCC(F)(F)F,8 ± 1
CC(F)=C=CC=C(F)F,16 ± 1

isomer,energy
C/C=C(/CN)C(CO)OC=O,0
CC(OC=O)/C(=C/CO)CN,2 ± 1
CC(OC=O)/C(=C\CO)CN,3 ± 1

isomer,energy
OC1=C(C=S)C=NOCC1,0
O=C1CCON=C/C1=C/S,1 ± 1
OC1=CCONC=C1C=S,11 ± 1
OC1=CCON=C/C1=C/S,16 ± 1
OC1=CCON[C]/C1=C/S,45 ± 1

isomer,energy
FC(F)(F)c1ccc(/C=C/Br)cc1,0
FC(F)(F)C1=C[C@H]2C(=C[C@@H]2Br)C=C1,39 ± 1
FC(F)(F)C1C=CC(=C=CBr)C=C1,40 ± 1

isomer,energy
C=C1C(=C)/C(=N/N)N=C1C,0
C=C1N=C(NN)C(=C)C1=C,8 ± 1
C=C1N/C(=N/N)C(=C)C1=C,10 ± 1
C=C1N[C-]([NH+]=N)C(=C)C1=C,31 ± 1
C=C1[C@]23CC[C@@]12N=C3NN,86 ± 1